Calculated reactions (gas phase, electronic energies; reactants and products apart; closed-shell steps only; from a machine-learned potential)

reactant: CC1(Cl)N[CH:2]=[CH:1]1.C[CH:4](O)C(Cl)=[CH2:3]
product: C[C@@]1(Cl)N[C@H:2]([CH2:3]/C(Cl)=[C:4](/C)O)[CH2:1]1
bonds: broken C4–H5; formed C1–H5, C2–C3
barrier: 121 ± 4 kJ/mol
reaction energy: -174 ± 4 kJ/mol

reactant: CC1(Cl)N[CH:2]=[CH:1]1.C[CH:4](O)C(Cl)=[CH2:3]
product: C[C@@]1(Cl)N[C@@H:2]([CH2:3]/C(Cl)=[C:4](\C)O)[CH2:1]1
bonds: broken C4–H5; formed C1–H5, C2–C3
barrier: 133 ± 4 kJ/mol
reaction energy: -176 ± 4 kJ/mol

reactant: CC(O)[C:4](Cl)=[CH2:3].CC1(Cl)[CH:1]=C[NH:2]1
product: C[C@H](O)[C@:4](Cl)([C@H:1]1C=[N:2][C@@]1(C)Cl)[CH3:3]
bonds: broken N2–H5; formed C1–C4, H5–C3
barrier: 149 ± 4 kJ/mol
reaction energy: -142 ± 4 kJ/mol

reactant: CC(O)[C:4](Cl)=[CH2:3].CC1(Cl)[CH:1]=C[NH:2]1
product: C[C@H](O)[C@@:4](Cl)([C@H:1]1C=[N:2][C@@]1(C)Cl)[CH3:3]
bonds: broken N2–H5; formed C1–C4, H5–C3
barrier: 157 ± 4 kJ/mol
reaction energy: -142 ± 4 kJ/mol

reactant: CC([CH2:2][SiH2:1][SH:3])=[CH2:4]
product: CC(=[CH2:2])[CH3:4].[SiH2:1]=[S:3]
bonds: broken Si1–C2, S3–H5; formed C4–H5
barrier: 94 ± 2 kJ/mol
reaction energy: 117 ± 2 kJ/mol

reactant: CC([CH2:2][SiH2:1]S)=[CH2:3]
product: CC(=[CH2:2])[CH3:3].[SH+]=[SiH-:1]
bonds: broken Si1–C2, Si1–H4; formed C3–H4
barrier: 217 ± 2 kJ/mol
reaction energy: 175 ± 2 kJ/mol

reactant: C[C:2](C[SiH2][SH:1])=[CH2:3]
product: C[CH:2]1C[SiH2][S:1][CH2:3]1
bonds: broken S1–H4; formed S1–C3, C2–H4
barrier: 253 ± 2 kJ/mol
reaction energy: -54 ± 2 kJ/mol

reactant: C=C(C)[CH2:2][SiH2:1][SH:3]
product: C=C(C)[CH:2]=[SiH2:1].[SH2:3]
bonds: broken Si1–S3, C2–H4; formed S3–H4
barrier: 312 ± 2 kJ/mol
reaction energy: 260 ± 2 kJ/mol

reactant: C[C:3](C[SiH2:1][SH:2])=[CH2:4]
product: C[C:3]1([SH:2])C[SiH2:1][CH2:4]1
bonds: broken Si1–S2; formed Si1–C4, S2–C3
barrier: 314 ± 2 kJ/mol
reaction energy: 88 ± 2 kJ/mol

reactant: CCSCC([O:3][CH2:2][CH3:1])=[O:4]
product: CCSCC(=[O:3])[OH:4].[CH2:1]=[CH2:2]
bonds: broken C1–H5, C2–O3; formed O4–H5
barrier: 231 ± 3 kJ/mol
reaction energy: 79 ± 3 kJ/mol

reactant: CCOC(=[O:1])[CH2:2][S:3][CH2:4]C
product: CCOC([OH:1])=[CH2:2].C[CH:4]=[S:3]
bonds: broken C2–S3, C4–H5; formed O1–H5
barrier: 238 ± 3 kJ/mol
reaction energy: 183 ± 3 kJ/mol

reactant: CCOC(=[O:1])[CH2:2]SCC
product: CCO/C([OH:1])=[CH:2]\SCC
bonds: broken C2–H3; formed O1–H3
barrier: 301 ± 3 kJ/mol
reaction energy: 110 ± 3 kJ/mol

reactant: CCOC(=O)C[S:1][CH2:2][CH3:3]
product: CCOC(=O)C[SH:1].[CH2:2]=[CH2:3]
bonds: broken S1–C2, C3–H4; formed S1–H4
barrier: 301 ± 3 kJ/mol
reaction energy: 107 ± 3 kJ/mol

reactant: CCOC(=O)[CH2:1][S:2][CH2:3]C
product: CCOC(=O)[CH:1]=[S:2].C[CH3:3]
bonds: broken C1–H4, S2–C3; formed C3–H4
barrier: 327 ± 9 kJ/mol
reaction energy: 107 ± 3 kJ/mol

reactant: CC/[C:1](=C/[NH2:3])[SH:2]
product: CC[CH:1](C=[NH:3])[SH:2]
bonds: broken S2–H4, N3–H5; formed C1–H4, S2–H5
barrier: 153 ± 2 kJ/mol
reaction energy: 9 ± 2 kJ/mol

reactant: CC/C(=C/[NH2:2])[SH:1]
product: CCC(C=[NH:2])=[S:1].[H:3][H:4]
bonds: broken S1–H3, N2–H4; formed H3–H4
barrier: 259 ± 2 kJ/mol
reaction energy: 135 ± 2 kJ/mol

reactant: C[CH2:1]/[C:2](=C/N)[SH:3]
product: C[CH:1]=[C:2]=CN.[SH2:3]
bonds: broken C1–H4, C2–S3; formed S3–H4
barrier: 345 ± 2 kJ/mol
reaction energy: 159 ± 2 kJ/mol